Calculated reaction energies (electronic energies, gas phase; relative to the pair in contact; products in contact; machine-learned potential, ±0.9 kcal/mol)

Cc1ccc(CC(=O)Cl)cc1.[CH2-]C#N

| product | reaction energy (kcal/mol) | kind |
|---|---|---|
| CC#N.Cc1ccc(/C=C(\[O-])Cl)cc1 | -34 | hydrogen transfer between molecules |
| CC1=CC(CC#N)C(CC(=O)Cl)=C[CH-]1 | 6 | addition |

* * *

CC(C)CC(=O)Cl.[CH2-]C#N

| product | reaction energy (kcal/mol) | kind |
|---|---|---|
| CC#N.CC(C)/C=C(\[O-])Cl | -22 | hydrogen transfer between molecules |
| CC#N.[CH2-]C(C)CC(=O)Cl | 32 | hydrogen transfer between molecules |

* * *

O=C(Cl)Cc1ccccc1.[CH2-]C#N

| product | reaction energy (kcal/mol) | kind |
|---|---|---|
| CC#N.[O-]/C(Cl)=C\c1ccccc1 | -34 | hydrogen transfer between molecules |
| CC#N.O=C(Cl)Cc1[c-]cccc1 | 18 | hydrogen transfer between molecules |
| CC#N.O=C(Cl)Cc1c[c-]ccc1 | 22 | hydrogen transfer between molecules |

* * *

CC(=O)OCC(=O)Cl.[CH2-]C#N

| product | reaction energy (kcal/mol) | kind |
|---|---|---|
| CC([O-])(CC#N)OCC(=O)Cl | -21 | addition |
| C#CN1C(=O)COC1(C)O.[Cl-] | -12 |  |